Computed activation energies (electronic energies, gas phase; relative to separate molecules; closed-shell steps only; machine-learned potential)

reaction, barrier (kcal/mol)
CC(=S)CCF.O=CC1(F)NO1 -> C/C(=C\CF)S[C@H](O)[C@@]1(F)NO1 | 21 ± 1
CC(=S)CCF.O=CC1(F)NO1 -> C/C(=C\CF)SOCC1(F)NO1 | 38 ± 1
CC(=S)CCF.O=CC1(F)NO1 -> C=C(CCF)SOCC1(F)NO1 | 39 ± 1
C#CC(C)(OC)OCN -> C=C=C(C)OC.NC=O | 42 ± 1
C#CC(C)(OC)OCN -> C=C=C(C)OCN.C=O | 47 ± 1
C#CC(C)(OC)OCN -> C#CC(C)(O)OC.C=N | 53 ± 1
C#CC(C)(OC)OCN -> COC=C=C(C)OCN | 63 ± 1
C#CC(C)(OC)OCN -> COC(C)=C=COCN | 64 ± 1
C#CC(C)(OC)OCN -> COC1(C)C=CNCO1 | 81 ± 1
C=C[SiH2]N.CC1CCP1 -> CC1CCP1CC[SiH2]N | 35 ± 1
C[C@@H]1C[C@H](CCF)C1 -> C=CCC(C)CCF | 70 ± 2